Easiest reactions found, calculated (electronic energies, gas phase; products apart; ±0.6 kcal/mol)

Start: C=C(CCC)SC(=N)O

| product | barrier (kcal/mol) | reaction energy (kcal/mol) | kind |
|---|---|---|---|
| CCCC(C)=S.N=C=O | 34 | -1 | loss of isocyanic acid |
| C=C(CCC)SC(N)=O | 34 | -14 | [1,3] hydrogen shift |
| CCCC(C)=S.N#CO | 46 | 23 |  |
| C=C(S)CCC.N=C=O | 46 | 3 | loss of isocyanic acid |
| CCCC(=S)CC(=N)O | 64 | -4 | [1,3] shift of a group |
| C=C=CCC.NC(O)=S | 65 | 22 |  |
| C=C(CCC)SC#N.O | 69 | 12 | loss of water |
| C=C1C[C@@H](C)[C@](N)(O)S1 | 89 | -9 |  |